Easiest reactions found, calculated (gas phase, no zero-point energy; relative to the pair in contact; products in contact; closed-shell steps only; machine-learned potential)

C=C[O-].COC(=O)C1=CC(=O)C=CC1=O

| product | reaction energy (eV) | barrier (eV) |
|---|---|---|
| C=COC1C(=O)C=CC(=O)/C1=C(\[O-])OC | -0.29 ± 0.03 | 0.04 ± 0.03 |
| C=COC1C=C([O-])C(C(=O)OC)=CC1=O | 0.16 ± 0.03 | 0.47 ± 0.03 |

O=C1C=CC(=O)C(C(F)(F)F)=C1.[BH4-]

| product | reaction energy (eV) | barrier (eV) |
|---|---|---|
| B.O=C1C=C(C(F)(F)F)C([O-])=CC1 | 0.13 ± 0.04 | 0.29 ± 0.04 |
| [BH3-]C(=O)/C=C\C(=O)/C=C/C(F)(F)F | -0.48 ± 0.04 | 1.96 ± 0.04 |

O=C1C=CC(=O)C(O)=C1.O=[N+]=O

| product | reaction energy (eV) | barrier (eV) |
|---|---|---|
| N#[O+].O=C1C=CC(=O)C([O-])C1=[OH+] | -0.14 ± 0.04 | 1.87 ± 0.09 |

C=C[O-].O=C1C=CC(=O)C=C1

| product | reaction energy (eV) | barrier (eV) |
|---|---|---|
| O=CCC1C=C([O-])C=CC1=O | -0.62 ± 0.02 | 0.25 ± 0.02 |
| C=COC1C=C([O-])C=CC1=O | 0.22 ± 0.02 | 0.33 ± 0.02 |

C=C[O-].CSC1=CC(=O)C=CC1=O

| product | reaction energy (eV) | barrier (eV) |
|---|---|---|
| C=COC1C(=O)C=CC([O-])=C1SC | 0.00 ± 0.04 | 0.24 ± 0.04 |
| C=COC1C=C([O-])C=C(SC)C1=O | 0.22 ± 0.04 | 0.30 ± 0.04 |
| C=COC.O=C1C=CC(=O)C([S-])=C1 | -0.38 ± 0.04 | 1.22 ± 0.04 |

CSC1=CC(=O)C=CC1=O.[Br-]

| product | reaction energy (eV) | barrier (eV) |
|---|---|---|
| CBr.O=C1C=CC(=O)C([S-])=C1 | 0.65 ± 0.03 | 2.79 ± 0.03 |
| CSC(=C=O)/C=C([O-])\C=C/Br | 2.64 ± 0.04 | 3.47 ± 0.05 |

C[O-].O=C1C=CC(=O)C=C1

| product | reaction energy (eV) | barrier (eV) |
|---|---|---|
| CO.O=C1C=C=C([O-])C=C1 | -0.10 ± 0.02 | 0.04 ± 0.02 |

O=C1C=CC(=O)C(Cl)=C1.[Cl-]

| product | reaction energy (eV) | barrier (eV) |
|---|---|---|
| O=C=C/C(Cl)=C([O-])\C=C\Cl | 1.93 ± 0.03 | 2.66 ± 0.03 |
| O=C=C(Cl)/C=C([O-])\C=C\Cl | 1.97 ± 0.03 | 2.73 ± 0.03 |
| C#CC(=O)/C=C\C(=O)Cl.[Cl-] | 1.85 ± 0.03 | 2.88 ± 0.03 |
| O=C=C/C=C([O-])\C(Cl)=C/Cl | 2.34 ± 0.03 | 2.99 ± 0.03 |
| O=C=C(Cl)/C=C([O-])\C=C/Cl | 2.20 ± 0.03 | 3.07 ± 0.09 |